Loss of hydrogen chloride, calculated barrier and reaction energy (gas phase, electronic energies; products apart; closed-shell steps only; from a machine-learned potential, ±0.6 kcal/mol)

(barrier, reaction energy; kcal/mol)
- C=C1COCC1Cl → C=C1C=COC1.Cl: 55.5, +9.0
- Cl[C@@H]1CC[C@@H]2ONCN=C12 → C1=NC2=CCCC2ON1.Cl: 65.4, +8.1
- CC[C@@H](C)C[C@@H](Cl)C(C)(C)Br → CCC(C)/C=C\C(C)(C)Br.Cl: 62.1, +21.5
- C/C(=C\O)CCC(C)(C)Cl → C=C(C)CC/C(C)=C/O.Cl: 49.8, +21.1
- NC1(CCl)CSCO1 → Cl.N=C1CCSCO1: 60.5, +12.4
- CC/C=C/C(C)(Cl)CP(C)C → CC/C=C/C(C)=C/P(C)C.Cl: 42.4, +13.7
- CC(O)(Cl)N1CC1 → CC(=O)N1CC1.Cl: 12.3, +2.5
- S=C1C=NCC(Cl)C1 → Cl.S=C1C=CCN=C1: 55.0, +10.9
- C[C@@]1(CN)C[C@]1(C)Cl → CC1=CC1(C)CN.Cl: 68.1, +41.2
- C=CO[C@@](O)(Cl)[C@H](O)CS → C=COC(=O)C(O)CS.Cl: 21.8, -5.0
- CC(C)(CCl)CCC=N → CC1(C)CC(C=N)C1.Cl: 79.6, +21.3
- COPC1(Cl)C=NC1 → CO/P=C1/C=NC1.Cl: 54.9, +11.6